Computed activation energies (gas phase, electronic energies; relative to separate molecules; closed-shell steps only)

{
 "reactant": "C=C1[C@@H]2N[C@]12O.CC1=CON1",
 "reactions_kcal_mol": [
  {
   "product": "C[C@@]12CC3=C(O)N[C@@H]3[C@@H]1ON2",
   "barrier": 28.7,
   "error": 0.8
  }
 ]
}

---

{
 "reactant": "C=C(C)C(=C)C(O)S",
 "reactions_kcal_mol": [
  {
   "product": "C=C(C)C(=C)C=S.O",
   "barrier": 40.0,
   "error": 0.6,
   "type": "loss of water"
  },
  {
   "product": "CC1=C(C(O)S)CC1",
   "barrier": 43.0,
   "error": 0.6,
   "type": "ring closure (ring of 4)"
  },
  {
   "product": "C=C(C)C(=C)C=O.S",
   "barrier": 43.6,
   "error": 0.6,
   "type": "loss of hydrogen sulfide"
  },
  {
   "product": "C=C=C(C)C.O=CS",
   "barrier": 50.2,
   "error": 0.6
  },
  {
   "product": "C=C1C(S)OC1(C)C",
   "barrier": 64.5,
   "error": 0.6
  },
  {
   "product": "C=CC(=C)C.OC=S",
   "barrier": 73.9,
   "error": 0.6
  }
 ]
}

---

{
 "reactant": "CC(=O)NC=S.CC1=CP1",
 "reactions_kcal_mol": [
  {
   "product": "CC(=O)NCSC1P=C1C",
   "barrier": 10.2,
   "error": 0.7,
   "type": "addition"
  },
  {
   "product": "CC(=O)NCSC1(C)C=P1",
   "barrier": 12.1,
   "error": 0.7,
   "type": "addition"
  },
  {
   "product": "CC(=O)/N=C/SC1(C)CP1",
   "barrier": 20.7,
   "error": 0.7,
   "type": "addition"
  },
  {
   "product": "C=C(NC=S)OC1(C)CP1",
   "barrier": 36.8,
   "error": 0.7,
   "type": "addition"
  },
  {
   "product": "C/C(=N/C=S)OC1(C)CP1",
   "barrier": 44.6,
   "error": 0.7,
   "type": "addition"
  }
 ]
}

---

{
 "reactant": "FCOC1CCS1",
 "reactions_kcal_mol": [
  {
   "product": "FC/[O+]=C/CC[S-]",
   "barrier": 59.4,
   "error": 2.1,
   "type": "ring opening"
  }
 ]
}

---

{
 "reactant": "CC1=NCC=NC1(C)CS",
 "reactions_kcal_mol": [
  {
   "product": "CC1=NC[C@@H]2N[C@@]1(C)CS2",
   "barrier": 33.7,
   "error": 0.7
  },
  {
   "product": "CC1=[NH+]CC=NC1(C)C[S-]",
   "barrier": 37.7,
   "error": 0.7,
   "type": "[1,5] hydrogen shift"
  },
  {
   "product": "C=S.CC1=NCCN=C1C",
   "barrier": 46.8,
   "error": 0.7
  },
  {
   "product": "C.Cc1nccnc1CS",
   "barrier": 63.9,
   "error": 0.7,
   "type": "loss of methane"
  },
  {
   "product": "C/N=C(/C)C1(C)CSC=N1",
   "barrier": 84.0,
   "error": 0.7
  }
 ]
}

---

{
 "reactant": "CN=C=C(C)ON",
 "reactions_kcal_mol": [
  {
   "product": "CC#CNC.N=O",
   "barrier": 51.6,
   "error": 0.5
  },
  {
   "product": "C=C(/C=N/C)ON",
   "barrier": 63.3,
   "error": 0.5,
   "type": "[1,3] hydrogen shift"
  },
  {
   "product": "C=N/C=C(\\C)ON",
   "barrier": 71.3,
   "error": 0.5,
   "type": "[1,3] hydrogen shift"
  }
 ]
}

---

{
 "reactant": "O=NC12CC1=CC=C2Br",
 "reactions_kcal_mol": [
  {
   "product": "C=C1C=CC(Br)=C1N=O",
   "barrier": 2.9,
   "error": 0.6,
   "type": "ring opening"
  },
  {
   "product": "O=NC12C=CC(Br)=C1C2",
   "barrier": 28.5,
   "error": 0.7,
   "type": "[1,5] shift of a group"
  },
  {
   "product": "O=NC1(Br)C=CC2=C1C2",
   "barrier": 34.4,
   "error": 2.1,
   "type": "[1,5] shift of a group"
  },
  {
   "product": "O=N[C@@]12C=C1C=C[C@H]2Br",
   "barrier": 57.3,
   "error": 0.6,
   "type": "[1,5] hydrogen shift"
  }
 ]
}

---

{
 "reactant": "C#C/C(F)=C/N.C1=NPCO1",
 "reactions_kcal_mol": [
  {
   "product": "C=C=C(F)C(N)P1COC=N1",
   "barrier": 26.9,
   "error": 2.1,
   "type": "addition"
  },
  {
   "product": "N[C@@H]1C(F)=C=CN2PCO[C@H]12",
   "barrier": 32.6,
   "error": 0.8,
   "type": "[4+2] cycloaddition"
  }
 ]
}